Isomers by computed energy, kcal/mol (electronic energies, gas phase; best shapes found; machine-learned potential)

CC(Cl)C(=O)/C=N/S < C=CC(O)(Cl)/C=N/S < C[C@H]1O[C@]1(Cl)/C=N/S < CC(O)C(Cl)=C=NS < CC([O-])/C(Cl)=C\N=[SH+]
0.0, 11.0 ± 0.6, 23.4 ± 0.6, 24.4 ± 0.6, 70.4 ± 2.1

N#CC1=COCP1 < N#CC1=PCOC1 < N#C[C@H]1[C@H]2OCP12 < C=[PH]=C(C#N)C=O < N#CC1=[PH]=COC1 < N#CC1=C[OH+]C[P-]1
0.0, 4.3 ± 0.5, 21.4 ± 0.5, 27.0 ± 0.5, 58.4 ± 2.1, 60.9 ± 0.5